Retro-[4+2] cycloaddition, calculated (gas phase, electronic energies; products apart; machine-learned potential, ±0.6 kcal/mol)

barrier, reaction energy in kcal/mol
C[C@]1(F)OC=C=C[C@@H]1Cl>>C#C/C=C/Cl.CC(=O)F  32.0  -13.8
On1[nH]sc(Br)c(F)o1>>N=NO.O=C(F)C(=S)Br  0.9  -45.0
OC1C=C=NCS1>>C#CN=C.OC=S  33.1  16.7
CCC1CN=C=NN1>>C=NC#N.CCC=N  15.3  -29.2
C=N/C=C1\CCN=C=N1>>C=C.C=NC=C=NC#N  35.5  20.5
CCC1CN=C=NN1>>C=CCC.N#CN=N  32.8  -0.8